Easiest reactions found, calculated (gas phase, electronic energies; reactants and products apart; closed-shell steps only)

product, reaction energy, barrier (kcal/mol)

From CCN(O)C(O)CCNO
CCN(O)C(O)CC=N.O	-25.9 ± 0.7	61.4 ± 0.7  (loss of water)
CC/N=C(/O)CCNO.O	-32.1 ± 0.7	64.7 ± 0.7  (loss of water)
CCNO.O=CCCNO	18.2 ± 0.7	78.2 ± 0.7

From BrC1=NC=CNC1
C=C(Br)/N=C\C=N	18.8 ± 0.5	40.0 ± 0.5  (ring opening)
BrC1=NCC=[NH+][CH-]1	18.8 ± 0.5	43.8 ± 0.5  (hydrogen shift)
BrC1CN=CC=N1	2.2 ± 0.5	51.2 ± 0.5  ([1,5] hydrogen shift)
BrC1=CNCC=N1	4.9 ± 0.5	56.0 ± 0.5  ([1,5] hydrogen shift)
BrC12CN1CC=N2	18.8 ± 0.5	65.2 ± 0.5

From C=C(CC)NS.OC1NC=C1Cl
C=C(CC)[NH+]([S-])C1NC(O)C1Cl	-16.3 ± 0.8	9.8 ± 0.9  (addition)
C=C(CC)N(S)[C@]1(Cl)[CH-][NH2+][C@@H]1O	27.3 ± 0.8	42.4 ± 0.9  (addition)
CC[C@](C)(NS)N1C=C(Cl)[C@@H]1O	-19.5 ± 0.8	48.6 ± 0.8  (addition)

From CC1=[C-][O+]=P[C@H](C)[C@@]1(C)O
C=C1C(C)=[C-][O+]=PC1C.O	13.4 ± 2.1	68.3 ± 2.1  (loss of water)